Calculated reaction energies (gas phase, electronic energies; ±0.03 eV)

CC12CC=CC(Cl)=C1C2
1. C=C1C(Cl)=C[C@@H]2C[C@]12C; energy change -0.95 eV  ([1,5] shift of a group)
2. C[C@@]12C=CC=C(Cl)[C@H]1C2; energy change 0.66 eV  ([1,5] hydrogen shift)
3. C=C1CC=CC(Cl)=CC1; energy change -1.06 eV
4. CC12C=C1C(Cl)=CCC2; energy change 0.58 eV  ([1,5] hydrogen shift)
5. ClC1=CCC[C@]23C[C@@]12C3; energy change -0.08 eV
6. C=C/C=C(/Cl)C1=C(C)C1; energy change 0.69 eV  (ring opening)
7. CC1C=C(Cl)C2=C(C2)C1; energy change 0.73 eV  ([1,5] shift of a group)